Easiest reactions found, calculated (gas phase, no zero-point energy; products apart; ±0.6 kcal/mol)

**CC1=N[C@@](C)(CO)[C@@H](S)O1**
* C/C(O)=N/C(C)(C=S)CO, ΔE = 13.9 kcal/mol, barrier 42.9 kcal/mol
* CC(=O)NC(C)(C=S)CO, ΔE = -3.3 kcal/mol, barrier 46.1 kcal/mol
* C/C(=N/C(C)CO)OC=S, ΔE = 21.1 kcal/mol, barrier 75.8 kcal/mol

* * *

**CC(C)[C@@](N)(O)[C@@H](N)O**
* CC(C)C(N)(O)C=O.N, ΔE = 13.7 kcal/mol, barrier 36.9 kcal/mol
* CC(C)C(=O)C(N)O.N, ΔE = 9.0 kcal/mol, barrier 37.9 kcal/mol
* CC(C)C(=N)C(N)O.O, ΔE = 12.6 kcal/mol, barrier 58.1 kcal/mol
* CC(C)C(N)(O)C=N.O, ΔE = 14.2 kcal/mol, barrier 60.0 kcal/mol

* * *

**CCN=C=C(O)F**
* C=C.N#CC(O)F, ΔE = -11.8 kcal/mol, barrier 34.6 kcal/mol
* CC/N=C\C(=O)F, ΔE = -38.1 kcal/mol, barrier 47.7 kcal/mol
* CCN=C=C=O.F, ΔE = 12.4 kcal/mol, barrier 53.5 kcal/mol
* C/C=N/C=C(\O)F, ΔE = -29.8 kcal/mol, barrier 66.5 kcal/mol